Computed reactions, easiest found (gas phase, electronic energies; reactants and products apart; closed-shell steps only; machine-learned potential, ±0.5 kcal/mol)

# C=C=CP(C)C.Cl

| product | reaction energy (kcal/mol) | barrier (kcal/mol) | kind |
|---|---|---|---|
| C=CC=P(C)(C)Cl | -26.9 | 25.8 | addition |
| C/C(Cl)=C\P(C)C | -31.2 | 35.3 | addition |
| C=C(Cl)CP(C)C | -28.4 | 42.0 | addition |


# C=C/C=C\OC.C=C=C

| product | reaction energy (kcal/mol) | barrier (kcal/mol) | kind |
|---|---|---|---|
| C=C1CCC=CC1OC | -53.4 | 26.2 | [4+2] cycloaddition |
| C=C1CC=CC(OC)C1 | -53.6 | 27.3 | [4+2] cycloaddition |


# CC#CCC(O)P(C)C

| product | reaction energy (kcal/mol) | barrier (kcal/mol) | kind |
|---|---|---|---|
| C=C=CC.CP(C)C=O | 19.2 | 47.1 |  |
| CC#C/C=C/P(C)C.O | 9.4 | 68.5 | loss of water |
| C/C(O)=C1\CC1P(C)C | -1.1 | 77.5 |  |
| C/C=C1\CC(P(C)C)O1 | -3.5 | 78.2 |  |
| CC#CC.CP(C)C=O | 15.1 | 90.8 |  |


# N#CC(O)CF

| product | reaction energy (kcal/mol) | barrier (kcal/mol) | kind |
|---|---|---|---|
| C=C(O)C#N.F | 7.2 | 66.0 | loss of hydrogen fluoride |
| F.N#CC1CO1 | 24.8 | 72.5 | loss of hydrogen fluoride |
| O=CCF.[C-]#[NH+] | 33.5 | 73.3 |  |
| CC(=O)C#N.F | -0.8 | 75.5 | loss of hydrogen fluoride |
| N#C/C=C/F.O | 9.1 | 78.4 | loss of water |
| N#C/C=C\F.O | 9.5 | 78.6 | loss of water |
| N#CCC(O)F | -13.1 | 82.1 |  |
| CF.N#CC=O | 22.0 | 111.5 | loss of fluoromethane |